Calculated reactions, lowest barriers found (gas phase, electronic energies; relative to the pair in contact; products in contact; closed-shell steps only; machine-learned potential)

CC(N)=O.[N-]=[N+]=[N-]
- C=C(N)O.[N-]=[N+]=[N-]: barrier 165 ± 2 kJ/mol, reaction energy +104 ± 2 kJ/mol
- CC(=O)N/N=N\[NH-]: barrier 205 ± 2 kJ/mol, reaction energy +161 ± 2 kJ/mol
- CC1(N)N=N[N-]O1: barrier 210 ± 2 kJ/mol, reaction energy +198 ± 3 kJ/mol
- CC1(N)[N-]N=NO1: barrier 210 ± 2 kJ/mol, reaction energy +199 ± 2 kJ/mol
- C[N+](=[N-])/N=C(/N)[O-]: barrier 358 ± 2 kJ/mol, reaction energy +182 ± 2 kJ/mol

CC(=O)Nc1ccccc1.[N-]=[N+]=[N-]
- CC(=O)N[C@]12C=CC=C[C@H]1[N-]N=N2: barrier 231 ± 4 kJ/mol, reaction energy +174 ± 4 kJ/mol

CC(=O)NBr.[Br-]
- BrBr.CC(=N)[O-]: barrier 201 ± 9 kJ/mol, reaction energy +167 ± 9 kJ/mol

NC(=O)Cc1ccc(Cl)cc1.[Br-]
- C=C(N)[O-].Clc1ccc(Br)cc1: barrier 371 ± 4 kJ/mol, reaction energy +317 ± 4 kJ/mol
- NC([O-])(CBr)c1ccc(Cl)cc1: barrier 474 ± 4 kJ/mol, reaction energy +266 ± 4 kJ/mol

CC(=O)CNC(C)=O.[Br-]
- CC(=N)[O-].CC(=O)CBr: barrier 348 ± 3 kJ/mol, reaction energy +197 ± 3 kJ/mol
- CC(=O)NCBr.C[C-]=O: barrier 354 ± 3 kJ/mol, reaction energy +314 ± 3 kJ/mol

CC(=O)NC(C)=O.[Br-]
- C.CC(=O)N=C=O.[Br-]: barrier 327 ± 2 kJ/mol, reaction energy +106 ± 2 kJ/mol
- Br.CC(=O)/N=C(/C)[O-]: barrier 343 ± 2 kJ/mol, reaction energy +212 ± 3 kJ/mol

NC(=O)Cc1ccc(C(F)(F)F)cc1.[Br-]
- C=C(N)[O-].FC(F)(F)c1ccc(Br)cc1: barrier 359 ± 5 kJ/mol, reaction energy +318 ± 5 kJ/mol
- N=C([O-])CC1=CCC(C(F)(F)F)=CC1Br: barrier 394 ± 5 kJ/mol, reaction energy +286 ± 5 kJ/mol

CC(=O)NO.[Br-]
- C/C([O-])=N\Br.O: barrier 252 ± 3 kJ/mol, reaction energy +54 ± 2 kJ/mol